Calculated reactions, lowest barriers found (gas phase, no zero-point energy; relative to separate molecules; closed-shell steps only; machine-learned potential)

**C/N=C/CN.NNC(N)PO**
→ CN[C@@H](CN)NN[C@H](N)PO: reaction energy -10.5 ± 0.8 kcal/mol, activation energy 47.6 ± 0.8 kcal/mol


**NC1=C(Cl)C1N.O[C@@H]1[C@@H]2ON1S2**
→ NC1=C(Cl)[C@H]1[NH2+]S[N-][C@H](O)C=O: reaction energy -72.6 ± 0.9 kcal/mol, activation energy 2.0 ± 0.8 kcal/mol


**C=CC(=N)C=C.CCCOC=N**
→ C=C/C(N)=C/CCCCOC=N: reaction energy -23.0 ± 0.8 kcal/mol, activation energy 49.9 ± 2.2 kcal/mol


**O=NC1=C(O)C1.OC1C=CCC1**
→ O[C@@H]1CC[C@H]2[C@@H]1ON=C1C[C@@]12O: reaction energy -49.9 ± 0.8 kcal/mol, activation energy 16.0 ± 0.8 kcal/mol
→ O=N[C@@]1([C@@H]2CC[C@H](O)C2)CC1=O: reaction energy -50.4 ± 0.8 kcal/mol, activation energy 24.7 ± 0.9 kcal/mol
→ O=N[C@@]1([C@@H]2CCC[C@H]2O)CC1=O: reaction energy -49.9 ± 0.8 kcal/mol, activation energy 26.9 ± 0.8 kcal/mol
→ O/N=C1/C[C@@]1(O)[C@H]1CC=C[C@H]1O: reaction energy -58.6 ± 0.8 kcal/mol, activation energy 31.2 ± 0.9 kcal/mol
→ O=NC1=C(O[C@@H]2CC[C@@H](O)C2)C1: reaction energy -19.4 ± 0.8 kcal/mol, activation energy 34.1 ± 0.8 kcal/mol